Calculated relative energies of isomers, kcal/mol (gas phase, electronic energies; best shapes found; ±0.7 kcal/mol)

isomer,energy
CC#C/N=C(\F)C#CNC,0.0
CC#CN(C)C(F)=C=C=N,3.9
CC#CNC(F)=C=C1CN1,29.1

isomer,energy
CC(C)NC(C#C[SiH3])C=O,0.0
CC(C)N1/C(=C/[SiH3])C1C=O,5.6
CC(C)NC1=C=C([SiH3])OC1,21.9